Lowest calculated barriers found (electronic energies, gas phase; from a machine-learned potential, ±0.6 kcal/mol)

reaction, barrier, reaction energy (kcal/mol)
CC/C(C)=C(\N)C(O)=S>>CC/C(C)=C(\N)C(=O)S,28,-1
CC/C(C)=C(\N)C(O)=S>>CCC(C)C(=[NH2+])C(=O)[S-],33,5
CC/C(C)=C(\N)C(O)=S>>CC[C@@]1(C)C(=N)[C@@]1(O)S,59,38
CC/C(C)=C(\N)C(O)=S>>CC1(/C(N)=C(\O)S)CC1,87,23